Calculated barriers (gas phase, no zero-point energy; closed-shell steps only; ±1.8 kJ/mol)

NOC(O)CF

| product | barrier (kJ/mol) | kind |
|---|---|---|
| NO.O=CCF | 203 |  |
| F.NOC1CO1 | 303 | loss of hydrogen fluoride |
| C=C(O)ON.F | 307 | loss of hydrogen fluoride |
| NO.O/C=C\F | 311 |  |
| NOC(F)CO | 312 |  |